[1,3] hydrogen shift, calculated barrier and reaction energy (gas phase, electronic energies; closed-shell steps only)

(barrier, reaction energy; kJ/mol)
CC/C=[NH+]\[BH2-]O>>CCCNBO  117 ± 2  -173 ± 2
CO[C@@H](C)C[C@H](C)CC(N)=S>>CO[C@@H](C)C[C@H](C)CC(=N)S  168 ± 3  46 ± 3
CCC(C)(F)NC(=N)NC>>CCC(C)(F)/N=C(\[NH-])[NH2+]C  192 ± 3  125 ± 3
C=C=C1CC(=O)C(C)C1>>C=C=C1C=C(O)C(C)C1  299 ± 2  29 ± 2